Isomers by computed energy, kJ/mol (gas phase, electronic energies; best shapes found)

isomer,energy
CN(C)C(O)/C=C/C(N)=O,0
CN(C)C(O)/C=C/C(=N)O,53 ± 3
CN(C)[C@H](O)C[C@H]1OC1=N,157 ± 3
CN(C)C(O)C=C=C(N)O,164 ± 3

isomer,energy
C=CC(O)c1ccco1,0
C=CC1C=C/C(=C/O)O1,42 ± 2
C=C=CC(=O)C(O)C=C,102 ± 2

isomer,energy
C/C(=N\N)C1(C)CCSC1,0
C/C(=N\N)[C@]1(C)CS[C@H]1C,54 ± 3
C=CC(C)(CS)/C(C)=N/N,87 ± 3
C=C[C@]1(C)CS[C@]1(C)NN,106 ± 3
C[C@H]1[C@@](C)(CS)[C@@]1(C)N=N,121 ± 3

isomer,energy
CC(C#N)CF,0
C=CC(=N)CF,73 ± 2
C=C/C(N)=C\F,91 ± 2
C[C@H]1C(=N)[C@@H]1F,181 ± 2

isomer,energy
C/C=N/CNC(C)=O,0
CC1=NCNC(C)O1,9 ± 2
C/C=N\CNC(C)=O,14 ± 2
C=C1NCNC(C)O1,75 ± 2

isomer,energy
CBOC[Si](C)(C)C,0
BOC(C)[Si](C)(C)C,41 ± 2
C[BH-]1[OH+]C1[Si](C)(C)C,150 ± 2
C[BH2-]/[O+]=C/[Si](C)(C)C,194 ± 2

isomer,energy
O=C=NC(=O)C(CO)N=C=O,0
O=C1N=C(CO)C(=O)N=C1O,70 ± 3
O=C=NC(=O)C(=O)NC1CO1,74 ± 3
O=C=NC(=O)C(=O)/N=C/CO,76 ± 3

isomer,energy
CC[C@]1(C=O)SS[C@H]1N,0
CCC(C=N)(C=O)SS,22 ± 3
CCC(C=[NH2+])(C=O)S[S-],42 ± 3

isomer,energy
CS(=O)(=O)/C(O)=C/CF,0
CS(=O)(=O)C(O)/C=C/F,2 ± 3
C=S1(=O)OC(F)CC1O,130 ± 3
C=S(=O)(O)C(O)/C=C/F,197 ± 3
CS(=O)(O)=C(O)/C=C/F,218 ± 3

isomer,energy
N#CSC1C=CCC1,0
C=C/C=C/CN=C=S,55 ± 2
C=C/C=C\CN=C=S,61 ± 2
C=C/C=C/CSC#N,64 ± 2
C=CC(C=C)SC#N,88 ± 2
C=C[C@H]1C[C@@H]1N=C=S,94 ± 2
N#CS[C@H]1[C@H]2CC[C@H]21,129 ± 2